Easiest reactions found, calculated (gas phase, no zero-point energy; products apart, ions in contact; closed-shell steps only; from a machine-learned potential)

Reactions of C=CC(CC)(CC)N[SiH3]
  CCC1(CC)N[SiH2]C1C   barrier 52.1 ± 0.6 kcal/mol, reaction energy -10.1 ± 0.6 kcal/mol
  C=C.CC/C(N)=C/C[SiH3]   barrier 86.4 ± 0.6 kcal/mol, reaction energy +30.3 ± 0.6 kcal/mol  (loss of ethylene)
  CCC1(N[SiH3])[C@@H](C)[C@@H]1C   barrier 87.3 ± 2.1 kcal/mol, reaction energy +2.3 ± 0.6 kcal/mol
  C=C.CCC(CC)=N[SiH3]   barrier 96.2 ± 0.6 kcal/mol, reaction energy +20.4 ± 0.6 kcal/mol  (loss of ethylene)


Reactions of C=COCCC(C)(N)O
  C=COCCC(C)=O.N   barrier 42.0 ± 0.6 kcal/mol, reaction energy +7.1 ± 0.6 kcal/mol  (loss of ammonia)
  C=COCCC(C)=N.O   barrier 53.8 ± 0.6 kcal/mol, reaction energy +12.5 ± 0.6 kcal/mol  (loss of water)
  C=COCCC(=C)N.O   barrier 58.6 ± 0.6 kcal/mol, reaction energy +15.6 ± 0.6 kcal/mol  (loss of water)
  CC1(O)CCOCCN1   barrier 71.1 ± 0.6 kcal/mol, reaction energy -5.1 ± 0.6 kcal/mol
  C=COCCC(=C)O.N   barrier 75.8 ± 0.6 kcal/mol, reaction energy +20.8 ± 0.6 kcal/mol  (loss of ammonia)
  C=COCC.CC(N)=O   barrier 77.2 ± 0.6 kcal/mol, reaction energy -2.6 ± 0.6 kcal/mol
  C.C=COCCC(N)=O   barrier 77.7 ± 0.7 kcal/mol, reaction energy -4.6 ± 0.6 kcal/mol  (loss of methane)


Reactions of O=C1SN(Cl)N1OC#CCl
  O=C=C(Cl)[N+]1(Cl)N=C([O-])S1   barrier 8.2 ± 0.7 kcal/mol, reaction energy -50.0 ± 0.7 kcal/mol  ([2,3] sigmatropic shift)
  O=C1N=[N+](Cl)S1.[O-]C#CCl   barrier 12.0 ± 0.7 kcal/mol, reaction energy -0.7 ± 2.1 kcal/mol  (dissociation)
  [O-]C1=S(Cl)#[N+]N1OC#CCl   barrier 36.9 ± 2.1 kcal/mol, reaction energy +4.7 ± 0.7 kcal/mol  ([1,2] shift of a group)
  ClC#CO/N=N/Cl.O=C=S   barrier 38.1 ± 2.1 kcal/mol, reaction energy -33.6 ± 0.7 kcal/mol  (retro-[2+2] cycloaddition)


Reactions of C=C(O)N1CC(N)=NC1=N
  C=C=O.N=C1N=C(N)CN1   barrier 53.6 ± 0.7 kcal/mol, reaction energy +23.4 ± 0.7 kcal/mol  (loss of ketene)
  C=C1OC2(N)CN1C(=N)N2   barrier 64.6 ± 0.7 kcal/mol, reaction energy +30.7 ± 0.7 kcal/mol
  N=C=NC1(N)CN=C(O)C1   barrier 67.1 ± 0.7 kcal/mol, reaction energy +13.6 ± 0.7 kcal/mol  ([3,3] sigmatropic shift)
  C=C(O)N(C#N)CC(=N)N   barrier 84.3 ± 0.7 kcal/mol, reaction energy +27.9 ± 0.7 kcal/mol


Reactions of N=C=C(S)C(=O)CCO
  N#C/C(S)=C(\O)CCO   barrier 26.9 ± 0.6 kcal/mol, reaction energy -13.4 ± 0.6 kcal/mol  ([1,5] hydrogen shift)
  C=C(O)C(S)=C=N.C=O   barrier 41.1 ± 0.6 kcal/mol, reaction energy +35.7 ± 0.6 kcal/mol  (loss of formaldehyde)
  N=C1OCCC(=O)C1S   barrier 48.3 ± 0.6 kcal/mol, reaction energy -19.4 ± 0.6 kcal/mol
  OCCc1oncc1S   barrier 62.3 ± 0.6 kcal/mol, reaction energy +5.6 ± 0.6 kcal/mol


Reactions of CC[C@@H](CO)[C@H](C)NC
  C=C(CC)C(C)NC.O   barrier 76.8 ± 0.6 kcal/mol, reaction energy +11.6 ± 0.6 kcal/mol  (loss of water)
  C=O.CCCC(C)NC   barrier 96.1 ± 0.6 kcal/mol, reaction energy +21.6 ± 0.6 kcal/mol  (loss of formaldehyde)
  CC[C@@H]1[C@H](C)N1C.CO   barrier 109.6 ± 2.1 kcal/mol, reaction energy +34.3 ± 0.6 kcal/mol  (loss of methanol)
  C.CCC(/C=N\C)CO   barrier 110.1 ± 0.6 kcal/mol, reaction energy +18.7 ± 0.6 kcal/mol  (loss of methane)